Computed reactions and barriers (electronic energies, gas phase; relative to separate molecules; products in contact; closed-shell steps only; ±0.8 kcal/mol)

reactant: C(=[S:1])[CH2:2]C1CP1.C/[N:3]=[N:4]/C(=N)O
product: C[N:3]([S:1]/C=[CH:2]/C1CP1)[NH:4]C(=N)O
bonds: broken C2–H5; formed S1–N3, H5–N4
reaction energy: -13.9 kcal/mol
barrier: 22.9 kcal/mol

reactant: C/[N:2]=N/C(=N)O.S=C[CH2:1]C1CP1
product: C/[NH+:2]=N/C(=N)O.[S-]/C=[CH:1]/C1CP1
bonds: broken C1–H3; formed H3–N2
reaction energy: +14.8 kcal/mol
barrier: 26.0 kcal/mol

reactant: NO[C:1](C1=[CH:3]CC=C[NH:4]1)=[O:2]
product: NO[C@:1]1([OH:2])C2=[N:4]C=CC[C@H:3]21
bonds: broken N4–H5; formed C1–C3, O2–H5
reaction energy: +63.4 kcal/mol
barrier: 70.6 kcal/mol

reactant: NOC(=O)C1=[CH:1]C[CH:2]=[CH:3][NH:4]1
product: NOC(=O)C1=[N:4][CH2:3][C@@H:2]2C[C@H:1]12
bonds: broken N4–H5; formed C1–C2, C3–H5
reaction energy: +15.2 kcal/mol
barrier: 76.9 kcal/mol